Calculated reactions, lowest barriers found (gas phase, electronic energies; reactants and products apart; closed-shell steps only)

**C=NCCC(=O)CS**

| product | barrier (kJ/mol) | reaction energy (kJ/mol) |
|---|---|---|
| O=C1CCNCSC1 | 122 ± 2 | -48 ± 2 |
| C=NCCC1(O)CS1 | 152 ± 2 | 21 ± 2 |
| S/C=C1/CCNCO1 | 162 ± 3 | 5 ± 2 |
| S/C=C1\CCNCO1 | 179 ± 2 | 4 ± 2 |
| OC1(CS)CC=NC1 | 279 ± 2 | -42 ± 2 |
| SCC1CCN=CO1 | 295 ± 2 | -48 ± 2 |


**C/C=C1/OCC(CC)CS1**

| product | barrier (kJ/mol) | reaction energy (kJ/mol) |
|---|---|---|
| C=C(CC)CSC(=O)CC | 238 ± 3 | -47 ± 3 |


**C=C(CN)CC(=O)Br**

| product | barrier (kJ/mol) | reaction energy (kJ/mol) |
|---|---|---|
| Br.C=C1CNC(=O)C1 | 40 ± 2 | -19 ± 3 |
| C=C1CNC(O)(Br)C1 | 146 ± 2 | 7 ± 2 |
| C=C(/C=C(/O)Br)CN | 318 ± 2 | 85 ± 2 |
| CC1(CC(=O)Br)CN1 | 327 ± 2 | 41 ± 2 |


**CC(=S)[C@H](C)[C@H](O)CF**

| product | barrier (kJ/mol) | reaction energy (kJ/mol) |
|---|---|---|
| C/C=C(/C)S.O=CCF | 159 ± 3 | 89 ± 3 |
| CCC(C)=S.O=CCF | 385 ± 3 | 80 ± 3 |
| CC(=S)C(C)C=O.CF | 387 ± 3 | 75 ± 3 |


**C/N=C(\O)OC[SiH2]C**

| product | barrier (kJ/mol) | reaction energy (kJ/mol) |
|---|---|---|
| CN=C=O.C[SiH2]CO | 185 ± 2 | 30 ± 2 |
| CN1[C@H](O)OC[Si@@H]1C | 207 ± 2 | -85 ± 2 |
| C=NC(=O)OC[SiH2]C.[H][H] | 240 ± 2 | 101 ± 2 |


**CCC(=N)CS.Cc1cnco1**

| product | barrier (kJ/mol) | reaction energy (kJ/mol) |
|---|---|---|
| CC[C@]1(CS)N[C@]2(C)C=N[C@H]1O2 | 110 ± 4 | -7 ± 4 |
| CCC(=N)CS[C@H]1N=C[C@H](C)O1 | 171 ± 4 | -8 ± 4 |
| CC/C(=C\S)N[C@H]1N=CO[C@@H]1C | 194 ± 4 | -8 ± 4 |
| CCC(=N)CSC1(C)CN=CO1 | 206 ± 4 | -29 ± 4 |
| CC/C(CS)=N/C1(C)CN=CO1 | 234 ± 4 | -24 ± 4 |
| CCC(=N)CS/C=N\C=C(\C)O | 271 ± 4 | -3 ± 4 |


**NC1=CCNN1.NCC(N)CBr**

| product | barrier (kJ/mol) | reaction energy (kJ/mol) |
|---|---|---|
| NC1=[NH+][N-]CC1.NCC(N)CBr | 155 ± 4 | 79 ± 4 |
| NC[C@H](CBr)N[C@H]1CNN[C@@H]1N | 385 ± 4 | -24 ± 4 |


**C=C(CN)N(CC)OC=N**

| product | barrier (kJ/mol) | reaction energy (kJ/mol) |
|---|---|---|
| C=C(CN)/N=C/C.NC=O | 145 ± 3 | -157 ± 3 |
| CC/N=C(\C)CN.N=C=O | 148 ± 3 | -198 ± 3 |
| C#N.C=C(CN)N(O)CC | 284 ± 3 | 52 ± 3 |


**COC/C(N)=N/C=O**

| product | barrier (kJ/mol) | reaction energy (kJ/mol) |
|---|---|---|
| COCC(=N)/N=C\O | 62 ± 2 | 31 ± 2 |
| CO/C=C(\N)NC=O | 265 ± 2 | 45 ± 2 |
| COCC(=N)N.[C-]#[O+] | 358 ± 2 | 50 ± 2 |
| COCC(=N)NC=O | 403 ± 2 | 10 ± 2 |


**C=C(SC#N)C(=O)/C=N/C**

| product | barrier (kJ/mol) | reaction energy (kJ/mol) |
|---|---|---|
| C#CC(=O)/C=N/C.N=C=S | 245 ± 3 | 139 ± 3 |
| C=N[C@H]1C(=O)[C@]1(C)SC#N | 294 ± 3 | 117 ± 3 |
| C=C(SC#N)C(O)=C=NC | 300 ± 3 | 97 ± 3 |
| C=N/C=C([O-])/C(C)=[S+]\C#N | 318 ± 3 | 187 ± 9 |
| C=[N+]1C=C([O-])C1(C)SC#N | 318 ± 3 | 69 ± 3 |
| C=N/C=C(/O)C(=C)SC#N | 370 ± 3 | 47 ± 3 |


**CC/N=C(\CNC)C(C)CC**

| product | barrier (kJ/mol) | reaction energy (kJ/mol) |
|---|---|---|
| C=NC.CCCC.[C-]#[N+]CC | 415 ± 3 | 167 ± 3 |


**C=C=C1CC(=O)OCN1C**

| product | barrier (kJ/mol) | reaction energy (kJ/mol) |
|---|---|---|
| C=C=C(CC=O)N(C)C=O | 276 ± 3 | 14 ± 3 |
| C=C=C1C=C(O)OCN1C | 279 ± 3 | 58 ± 3 |
| CC#CCC(=O)O/C=N/C | 279 ± 3 | 11 ± 3 |
| C=C=C(CC(=O)OC)N=C | 393 ± 3 | 38 ± 3 |